Isomers by computed energy, kcal/mol (gas phase, no zero-point energy; best shapes found; ±0.4 kcal/mol)

BC(C)/N=N/O < BC(C)NN=O < CC1[BH-]2N(O)[NH+]21 < B/C(C)=N\NO
0.0, 0.4, 5.3, 13.8

CC(=O)O/N=C/CN < CC(=O)ON/C=C/N < C=C(O)O/N=C/CN
0.0, 5.1, 22.9